Computed reactions and their energies (electronic energies, gas phase; products apart; closed-shell steps only; machine-learned potential, ±0.6 kcal/mol)

CC[C@:1]1(O)[CH2:2][O:3][C@:4]1(C)F>>CC[C:1](O)=[CH2:2].C[C:4](F)=[O:3]
broken C1-C4, C2-O3
energy change -6.6 kcal/mol

CC[C@:1]1(O)[CH2:2][O:3][C@:4]1(C)F>>CC/[C:1](O)=[C:4](/C)F.[CH2:2]=[O:3]
broken C1-C2, O3-C4
energy change 23.1 kcal/mol

COC(C)(CO)C(=[NH:1])[SH:2]>>COC(C)(CO)C([NH2:1])=[S:2]
broken S2-H3; formed N1-H3
energy change -10.6 kcal/mol

CO[C:1](C)(C(S)=[NH:4])[CH2:2][OH:3]>>CO/[C:1](C)=C(\S)[NH2:4].[CH2:2]=[O:3]
broken C1-C2, O3-H5; formed N4-H5
energy change 28.3 kcal/mol

COC(C)(C[OH:1])[C:2](S)=[NH:3]>>CO[C@]1(C)C[O:1][C@@:2]1(S)[NH2:3]
broken O1-H4; formed O1-C2, N3-H4
energy change 11.8 kcal/mol

C[C:3](CO)(C(S)=[NH:4])[O:2][CH3:1]>>C/[C:3](CO)=C(/S)[NH2:4].[CH2:1]=[O:2]
broken C1-H5, O2-C3; formed N4-H5
energy change 17.4 kcal/mol

CO[C:1](C(=N)[SH:5])([CH3:2])[CH2:3][OH:4]>>CO[C:1]1([CH2:3][CH3:2])C(=N)[S:5]1.[OH2:4]
broken C1-C2, C3-O4, S5-H6; formed C1-S5, C2-C3, O4-H6
energy change 14.6 kcal/mol

COC(C)(CO)[C:1](=[NH:2])[SH:3]>>COC(C)(CO)[C:1]#[N:2].[SH2:3]
broken C1-S3, N2-H4; formed S3-H4
energy change 7.9 kcal/mol